Computed reactions, easiest found (gas phase, electronic energies; relative to separate molecules; machine-learned potential)

CS(=O)C1=CC(=O)OC1=O.O=[O+][O-]
→ CS(=O)C12OOOC1C(=O)OC2=O: activation energy 34 ± 4 kJ/mol, ΔE = -187 ± 4 kJ/mol  ([3+2] cycloaddition)
→ CS1(=O)(C2=CC(=O)OC2=O)OOO1: activation energy 54 ± 5 kJ/mol, ΔE = -34 ± 4 kJ/mol  ([3+1] cycloaddition)
→ CS(=O)C1=CC(=O)OC12OOOO2: activation energy 130 ± 4 kJ/mol, ΔE = 74 ± 4 kJ/mol  ([3+2] cycloaddition)


O=C1C=C(O)C(=O)O1.O=[O+][O-]
→ O=C1OC(=O)[C@]2(O)OOO[C@H]12: activation energy 35 ± 2 kJ/mol, ΔE = -177 ± 2 kJ/mol  ([3+2] cycloaddition)


CN(C)C1=CC(=O)OC1=O.O=[O+][O-]
→ CN(C)[C@]12OOO[C@H]1C(=O)OC2=O: activation energy 11 ± 4 kJ/mol, ΔE = -160 ± 4 kJ/mol  ([3+2] cycloaddition)


COCC1=CC(=O)OC1=O.O=[O+][O-]
→ COC[C@]12OOO[C@H]1C(=O)OC2=O: activation energy 31 ± 2 kJ/mol, ΔE = -187 ± 2 kJ/mol  ([3+2] cycloaddition)